Computed barriers and reaction energies (gas phase, no zero-point energy; products apart; closed-shell steps only; ±0.8 kcal/mol)

reactant: CCCC1=C([OH:1])[NH:2]C(=O)C1=S
product: CCCC1=C([S-])C(=O)[NH2+:2]C1=[O:1]
bonds: broken O1–H3; formed N2–H3
barrier: 55 kcal/mol
reaction energy: 16 kcal/mol

reactant: CCCC1=C(O)[NH:1]C(=[O:2])C1=S
product: CCCC1=C(O)[N:1]=C([OH:2])C1=S
bonds: broken N1–H3; formed O2–H3
barrier: 56 kcal/mol
reaction energy: 11 kcal/mol

reactant: C[CH2:1][CH2:2]C1=C([OH:3])NC(=O)C1=S
product: C[CH3:1].O=C1NC(=[O:3])C(=[CH2:2])C1=S
bonds: broken C1–C2, O3–H4; formed C1–H4
barrier: 65 kcal/mol
reaction energy: 9 kcal/mol

reactant: CCCC1=C([OH:1])[NH:2]C(=O)C1=S
product: CCCC1=C([S-])C(=O)[N:2]=C1[OH2+:1]
bonds: broken N2–H3; formed O1–H3
barrier: 76 kcal/mol
reaction energy: 69 kcal/mol

reactant: CCCC1=C(O)[NH:1]C(=O)C1=[S:2]
product: CCCC1=C([SH:2])C(=O)[N:1]=C1O
bonds: broken N1–H3; formed S2–H3
barrier: 90 kcal/mol
reaction energy: 0 kcal/mol

reactant: CCCC1=C([OH:1])NC(=[O:2])C1=S
product: CCCC1=C([S-])C([OH:2])=[NH+]C1=[O:1]
bonds: broken O1–H3; formed O2–H3
barrier: 91 kcal/mol
reaction energy: 14 kcal/mol